Calculated reactions, lowest barriers found (electronic energies, gas phase; products apart; closed-shell steps only; from a machine-learned potential)

reaction, barrier, reaction energy (kcal/mol)
C[Si]1(C)CCOC1N>>C[Si](C)(C=N)CCO,55.3 ± 0.6,5.3 ± 0.6
C[Si]1(C)CCOC1N>>C[Si](C)(CN)CC=O,56.9 ± 0.6,-4.2 ± 0.6
C[Si]1(C)CCOC1N>>C[Si](C)(C=O)CCN,68.8 ± 0.6,6.1 ± 0.6
C[Si]1(C)CCOC1N>>C=C[Si](C)(C)C(N)O,72.2 ± 0.6,8.8 ± 0.6
C[Si]1(C)CCOC1N>>C[SiH](C)CCOC=N,84.0 ± 2.1,6.3 ± 0.6
C[Si]1(C)CCOC1N>>C[Si](C)=CCOCN,100.3 ± 0.6,40.1 ± 0.6
C=CC(C)(F)CN>>C/C=C(/C)F.C=N,52.8 ± 0.5,22.1 ± 0.5
C=CC(C)(F)CN>>C/C=C(\C)F.C=N,54.2 ± 0.5,23.4 ± 0.5
C=CC(C)(F)CN>>C=C/C(C)=C/N.F,59.0 ± 0.5,7.5 ± 0.5
C=CC(C)(F)CN>>C=CC(=C)CN.F,59.1 ± 0.5,15.3 ± 0.5
C=CC(C)(F)CN>>C=C/C(C)=C\N.F,60.1 ± 0.5,8.4 ± 0.5
C=CC(C)(F)CN>>C=C=C(C)CN.F,70.8 ± 0.5,27.6 ± 0.5
C=CC(C)(F)CN>>C[C@H]1NC[C@@]1(C)F,95.3 ± 0.5,6.2 ± 0.5
C[C@H]1C=C[C@H](S)C1=O>>C[C@H]1C=C[C@@H]2S[C@]12O,36.7 ± 0.6,10.3 ± 0.6
C[C@H]1C=C[C@H](S)C1=O>>CC1=CC=CC1=O.S,51.3 ± 0.6,19.4 ± 0.6
C[C@H]1C=C[C@H](S)C1=O>>C=CC(C)C(=O)C=S,101.0 ± 0.6,20.9 ± 0.6
C=C(CC)OC#CC>>C=C=CC.CC=C=O,48.5 ± 0.3,2.1 ± 0.3
C=C(CC)OC#CC>>C=C(CC)C(C)=C=O,57.9 ± 0.3,-38.2 ± 0.3
C=C(CC)OC#CC>>C=C=C1OC1(C)CC,67.9 ± 0.3,4.2 ± 0.3